Computed reactions and their energies (gas phase, electronic energies; reactants and products apart; closed-shell steps only; machine-learned potential)

Reactions of CCCC(=O)F.Cl

| product | reaction energy (kcal/mol) | kind |
|---|---|---|
| CCCC(=O)Cl.F | 3.1 ± 0.5 |  |
| CCCC(O)(F)Cl | 0.2 ± 0.5 | addition |


Reactions of O=C1N=CC2=C1N=CC2

| product | reaction energy (kcal/mol) | kind |
|---|---|---|
| O=C1N=CC2=CCN=C12 | -4.3 ± 0.6 | [1,5] hydrogen shift |
| O=C1N=CC2C=CN=C12 | 2.2 ± 0.6 | [1,5] hydrogen shift |
| O=C1N[C]C2=C1N=CC2 | 27.5 ± 0.6 | [1,2] hydrogen shift |
| O=C1N=C=C2CCN=C12 | 57.8 ± 0.6 | [1,5] hydrogen shift |


Reactions of CC[Si@H](F)[C@@H](C)[C@](C)(N)CC

| product | reaction energy (kcal/mol) | kind |
|---|---|---|
| C=CC(C)(N)CC.CC[SiH2]F | 30.3 ± 0.8 |  |
| C.CC/C(N)=C\C[SiH](F)CC | 12.9 ± 0.8 | loss of methane |
| CCC(C)=N.CC[SiH](F)CC | 12.2 ± 0.8 |  |
| CC.CC[Si@H](F)[C@@H](C)C(C)=N | 10.7 ± 0.8 | loss of ethane |


Reactions of Nc1ccc(CC(=O)F)cc1

| product | reaction energy (kcal/mol) | kind |
|---|---|---|
| Nc1ccc(/C=C(/O)F)cc1 | 21.4 ± 0.8 | [1,3] hydrogen shift |
| N=C1C=CC(CC(=O)F)=CC1 | 27.8 ± 0.8 | [1,3] hydrogen shift |
| NC1=CC/C(=C\C(=O)F)C=C1 | 25.5 ± 0.8 | hydrogen shift |


Reactions of BC.O=C(F)CCCO

| product | reaction energy (kcal/mol) | kind |
|---|---|---|
| CBF.O=CCCCO | -35.8 ± 0.6 |  |
| BF.CC(=O)CCCO | -29.5 ± 0.6 |  |


Reactions of Br.O=C(F)C[N+](=O)[O-]

| product | reaction energy (kcal/mol) | kind |
|---|---|---|
| Br.O=C(F)/C=[N+](/[O-])O | 10.0 ± 0.6 |  |
| O=C(F)C[N+]([O-])(O)Br | 20.8 ± 0.6 | addition |
| O=[N+]([O-])CC(O)(F)Br | -2.4 ± 0.6 | addition |
| F.O=C(Br)C[N+](=O)[O-] | 0.5 ± 0.6 |  |
| O=C(F)CBr.O=NO | -5.8 ± 0.6 |  |


Reactions of C=[N+](C)[O-].N#Cc1ccc(CC(=O)F)cc1

| product | reaction energy (kcal/mol) | kind |
|---|---|---|
| CN1COC(F)(Cc2ccc(C#N)cc2)O1 | -17.8 ± 1.1 | [3+2] cycloaddition |


Reactions of O=C(F)Cc1ccncc1.S

| product | reaction energy (kcal/mol) | kind |
|---|---|---|
| F.O=C(S)Cc1ccncc1 | -0.2 ± 0.8 |  |
| OC(F)(S)Cc1ccncc1 | -2.4 ± 0.8 | addition |
| O=C(F)CC1(S)C=CN=CC1 | 13.2 ± 0.8 | addition |
| O=C(F)CC1=CC=NC(S)C1 | 10.9 ± 0.8 | addition |
| O=C(F)CC1=CC=NCC1S | 10.1 ± 0.8 | addition |
| Cc1ccncc1.O=C(F)S | 1.4 ± 0.8 |  |


Reactions of N[C@H]1[C@H]2C[C@@H]1[C@@H](O)C2

| product | reaction energy (kcal/mol) | kind |
|---|---|---|
| N[C@@H]1CC[C@H]1CC=O | -2.4 ± 0.6 |  |


Reactions of CC(C)(C)C1(C)CCCO1

| product | reaction energy (kcal/mol) | kind |
|---|---|---|
| C=C(CCCO)C(C)(C)C | 14.2 ± 0.4 |  |
| CC(CCC=O)C(C)(C)C | 2.8 ± 0.4 |  |
| CC(C)C.CC1=CCCO1 | 19.7 ± 0.4 |  |
| C=C(OCCC)C(C)(C)C | 13.0 ± 0.4 |  |


Reactions of O=C(O)CC(=O)F

| product | reaction energy (kcal/mol) | kind |
|---|---|---|
| C=C(O)F.O=C=O | 14.6 ± 0.5 | loss of carbon dioxide |
| C=C=O.F.O=C=O | 21.3 ± 0.5 |  |
| F.O=C=CC(=O)O | 23.1 ± 0.5 | loss of hydrogen fluoride |
| C=C=O.O=C(O)F | 31.9 ± 0.5 | loss of ketene |
| O=C(F)C=C(O)O | 5.9 ± 0.5 | [1,3] hydrogen shift |
| O=C(O)/C=C(/O)F | 18.8 ± 0.5 | [1,3] hydrogen shift |
| CC(=O)F.O=C=O | -10.4 ± 0.5 | loss of carbon dioxide |


Reactions of C=C([C@H](C)CS)[C@H](O)B(O)S

| product | reaction energy (kcal/mol) | kind |
|---|---|---|
| C/C(=C/O)C(C)CSB(O)S | -19.2 ± 0.8 |  |
| C/C(=C\O)C(C)CS.O=BS | 16.7 ± 0.8 |  |
| CC(CS)/C(=C/O)CB(O)S | -7.8 ± 0.8 | [1,3] shift of a group |
| C[C@@H]1CS[C@@]1(C)[C@H](O)B(O)S | -8.2 ± 0.8 |  |
| C[C@@H]1CSC[C@@H]1[C@H](O)B(O)S | -17.1 ± 0.8 |  |